Calculated reactions, lowest barriers found (electronic energies, gas phase; ±0.018 eV)

From CN1C(=S)C1Cl
* C/N=C1\SC1Cl, barrier 1.26 eV, ΔE = -0.41 eV
* C/N=C/C(=S)Cl, barrier 1.83 eV, ΔE = -0.74 eV
* C=NC(Cl)C=S, barrier 2.12 eV, ΔE = -0.47 eV